Calculated relative energies of isomers, kcal/mol (electronic energies, gas phase; best shapes found)

isomer,energy
CC(=C=N)CBO[C@H]1N[C@H]1S,0.0
CC(=C=N)C[BH2-]OC1=[NH+]C1S,44.2 ± 0.8
CC(=C=N)C[BH2-]OC(=N)C=[SH+],48.3 ± 0.8

isomer,energy
COC1CC1=C=O,0.0
O[C@H]1CO[C@@H]2C=C12,23.1 ± 0.4
COC1C=C1[C]O,64.0 ± 0.3

isomer,energy
CCSC#CC#CCN,0.0
CC1SC1=C=C=CCN,1.2 ± 0.6
CCSC#C/C=C1\CN1,10.0 ± 0.6

isomer,energy
C/N=C(\C#CN(C)N)C=S,0.0
CNC(=C=S)C#CN(C)N,13.4 ± 0.7
CN/C(C#[S+])=C/[C]N(C)[NH-],26.9 ± 0.8
CNC(=C=CN(C)[NH-])C#[S+],27.1 ± 0.8

isomer,energy
C=C1CC(=N)C(Cl)=C1C,0.0
C=C(C)/C(C)=C(/Cl)C#N,11.4 ± 0.6
CC1=C(C)C(Cl)(C#N)C1,14.0 ± 0.6
C=C(C)C(=C)C(Cl)=C=N,38.3 ± 0.6
CC1=CN=C=C(Cl)C1C,53.8 ± 0.7
CC1=C(C)C(Cl)=C=NC1,55.2 ± 0.7
C=C=C(C)C(Cl)=C=NC,56.1 ± 0.6

isomer,energy
ClC1=NS[SiH](Cl)OC=C1,0.0
O=N[C@@]1(Cl)C=C[Si@@H](Cl)S1,59.9 ± 0.6
ClC1=C[C@H]2ON1S[Si@@H]2Cl,68.8 ± 0.6